Substituent effects on [R]C#N with formonitrile oxide ([3+2] cycloaddition), calculated (electronic energies, gas phase; relative to separate molecules; lowest routes found; from a machine-learned potential)

R = aminomethyl: C#[N+][O-].N#CCN → NCc1ncno1

| R | barrier (kcal/mol) | reaction energy (kcal/mol) |
|---|---|---|
| hydroxy | 11.5 ± 0.4 | -65.9 ± 0.4 |
| hydroxymethyl | 13.1 ± 0.5 | -55.4 ± 0.5 |
| methylsulfonyl | 11.1 ± 0.7 | -55.9 ± 0.6 |
| 2-thienyl | 14.0 ± 0.7 | -55.5 ± 0.7 |
| cyclobutyl | 14.3 ± 0.6 | -53.5 ± 0.6 |
| carboxymethyl | 14.2 ± 0.6 | -54.9 ± 0.6 |
| methoxymethyl | 15.6 ± 0.6 | -53.5 ± 0.6 |
| methyl | 15.2 ± 0.4 | -52.9 ± 0.4 |
| 4-fluorophenyl | 14.3 ± 0.8 | -55.5 ± 0.8 |
| 2-oxopropyl | 14.1 ± 0.6 | -53.7 ± 0.6 |
| 4-pyridyl | 14.3 ± 0.8 | -55.7 ± 0.8 |
| methylsulfinyl | 10.3 ± 0.6 | -54.5 ± 0.6 |
| H | 15.0 ± 0.4 | -53.9 ± 0.3 |
| cyano | 13.8 ± 0.5 | -54.1 ± 0.5 |
| mercapto | 13.1 ± 0.4 | -54.2 ± 0.4 |
| acetoxy | 15.2 ± 0.6 | -62.6 ± 0.6 |
| aminomethyl | 13.4 ± 0.5 | -54.0 ± 0.5 |
| 4-chlorophenyl | 14.3 ± 0.8 | -55.6 ± 0.8 |
| silyl | 12.5 ± 0.4 | -45.0 ± 0.4 |